Calculated start, saddle point and product (electronic energies, gas phase; from a machine-learned potential, ±3 kJ/mol)

CS(=O)(=O)Cc1cccs1 → CS(=O)(O)=Cc1cccs1 ([1,3] hydrogen shift)

Reactant (Å):
C -0.89 1.21 0.04
S 0.34 1.59 1.28
C 1.88 1.19 0.50
O 0.30 3.00 1.50
O 0.16 0.68 2.38
C -0.83 -0.18 -0.47
C -1.05 -1.35 0.22
C -0.86 -2.50 -0.58
C -0.48 -2.20 -1.86
S -0.37 -0.51 -2.09
H -1.83 1.42 0.56
H -0.77 1.95 -0.75
H 1.99 1.80 -0.40
H 2.64 1.44 1.22
H 1.90 0.13 0.27
H -1.33 -1.36 1.26
H -1.00 -3.51 -0.23
H -0.28 -2.87 -2.68

Transition state (Å), 257 kJ/mol above it:
C -1.00 1.26 0.06
S 0.33 1.72 1.06
C 1.85 0.89 0.76
O 0.55 3.13 1.17
O -0.24 1.02 2.29
C -0.87 -0.07 -0.56
C -1.03 -1.31 0.02
C -0.77 -2.38 -0.87
C -0.43 -1.96 -2.13
S -0.40 -0.25 -2.22
H -1.22 1.00 1.60
H -1.27 2.07 -0.61
H 2.32 1.35 -0.10
H 2.47 1.03 1.65
H 1.64 -0.16 0.59
H -1.33 -1.43 1.05
H -0.86 -3.43 -0.61
H -0.22 -2.55 -3.00

Product (Å), at +182 kJ/mol:
C -0.58 1.30 -0.35
S 0.17 1.68 1.03
C 1.76 0.94 1.24
O 0.22 3.08 1.33
O -0.50 0.84 2.23
C -0.65 -0.05 -0.86
C -0.64 -1.26 -0.20
C -0.68 -2.38 -1.09
C -0.72 -2.01 -2.40
S -0.68 -0.30 -2.57
H -1.46 0.90 2.11
H -0.79 2.17 -0.96
H 2.44 1.53 0.62
H 2.04 1.00 2.29
H 1.71 -0.09 0.90
H -0.64 -1.36 0.87
H -0.69 -3.41 -0.76
H -0.78 -2.64 -3.27

Changing bonds at start, saddle and product (Å; atoms numbered as listed): C1-H11 1.09, 1.58, 2.64; O5-H11 2.79, 1.20, 0.97